Isomers, calculated energies in kcal/mol (gas phase, no zero-point energy; best shapes found; from a machine-learned potential, ±0.5 kcal/mol)

O=C/C(Cl)=C/CCl  0.0
OC1(Cl)C=C1CCl  36.1
OC1(CCl)C=C1Cl  38.3
OC1C(Cl)=C1CCl  40.1
O/C=C(\[C]Cl)CCl  48.9

CCC(N)(Cl)C=O  0.0
C/C=C(/N)C(O)Cl  6.2
C[C@H]1[C@H](O)[C@@]1(N)Cl  18.2